Loss of hydrogen chloride: 13 computed examples (gas phase, no zero-point energy; products apart; closed-shell steps only; from a machine-learned potential, ±0.6 kcal/mol)

reaction energy, barrier in kcal/mol
C[C@@](N)(Cl)[C@H](N)PCCl | CC(=N)C(N)PCCl.Cl | 15.8 | 22.0
CCCOCC(C)([SiH3])Cl | C=C([SiH3])COCCC.Cl | 18.9 | 56.3
C/C(Cl)=C/C(O)(O)F | C=C=CC(O)(O)F.Cl | 32.2 | 67.4
C[C@@](N)(Cl)[C@H](N)PCCl | CC(=N)C(N)P(C)Cl.Cl | -8.3 | 49.3
C[C@@](N)(Cl)[C@H](S)CF | CC(=N)C(S)CF.Cl | 14.4 | 22.3
C[C@@](N)(Cl)[C@H](N)PCCl | C=C(N)C(N)PCCl.Cl | 20.4 | 78.7
COC[C@@]1(Cl)C[C@@H]1O | C=C(C=O)COC.Cl | -4.6 | 33.3
CC1(Cl)CCOC1 | CC1=COCC1.Cl | 16.0 | 52.5
CCC(O)(Cl)Br | C/C=C(\O)Br.Cl | 19.2 | 46.7
C[C@@]1(Cl)O[C@@H](CO)C1=O | C=C1OC(CO)C1=O.Cl | 18.7 | 43.4
C=C(O)[C@@](C)(Cl)C[C@@](C)(F)Cl | C=C(O)C(C)(Cl)/C=C(\C)F.Cl | 19.7 | 52.4
C[C@@H]1NC[C@@](O)(Cl)C1(C)C | CC1NC=C(O)C1(C)C.Cl | 17.8 | 35.6
C=C/C(Cl)=C/C(C)Cl | C=C/C=C(\Cl)C=C.Cl | 15.7 | 56.2